Calculated relative energies of isomers, kcal/mol (gas phase, no zero-point energy; best shapes found; machine-learned potential, ±0.5 kcal/mol)

CNCCNC#N < CNCCN=C=N < CNC1CNC1=N
0.0, 6.8, 9.5